Computed reactions, easiest found (electronic energies, gas phase; products apart; ±0.6 kcal/mol)

product, reaction energy, barrier (kcal/mol)

C=C1O[C@@H](C)[C@H](F)O1
C=CC(F)OC(C)=O	-10	53
C=C1OC=C(C)O1.F	+18	64
C=CC(F)OC(=C)O	+16	70
C=C(F)OC(C)C=O	+15	82

OCC(F)O/C=C1\NCO1
C=[NH+]/C([O-])=C\OC(F)CO	-1	34
F.O/C=C/O/C=C1\NCO1	+24	64

C=C(/N=C(/C)F)/C(C)=N\N
C/C(F)=N/C(C)=C(\C)N=N	0	30
C=C1NC(C)(F)NN=C1C	-21	44